Computed activation energies (gas phase, electronic energies; relative to separate molecules; closed-shell steps only)

Start: N=C=C1OC1(F)Cl

| product | barrier (kcal/mol) |
|---|---|
| N=C=C(Cl)C(=O)F | 41.2 ± 2.1 |
| N=C1[C]OC1(F)Cl | 50.6 ± 0.6 |
| N=C(F)C(Cl)=C=O | 50.9 ± 0.5 |
| F.N#CC(Cl)=C=O | 56.2 ± 0.5 |

Start: C#CC(Br)(CCC)NS

| product | barrier (kcal/mol) |
|---|---|
| Br.C#C/C(CCC)=N/S | 24.6 ± 0.6 |
| C=C=C(Br)NS.C=CC | 60.8 ± 0.6 |
| C#C.CCC/C(Br)=N/S | 83.0 ± 0.7 |

Start: C/N=C1/N[SiH2]CC1(C)OCl

| product | barrier (kcal/mol) |
|---|---|
| CNC1=N[SiH2]CC1(C)OCl | 43.3 ± 0.7 |

Start: C=C(Cl)/N=C/N.NP1CC1

| product | barrier (kcal/mol) |
|---|---|
| C=C(Cl)NC(N)NP1CC1 | 43.8 ± 0.7 |
| CC(Cl)(/N=C/N)NP1CC1 | 53.5 ± 0.7 |

Start: C/C=C1\OC1SC

| product | barrier (kcal/mol) |
|---|---|
| C/C=C\C(=O)SC | 65.8 ± 0.5 |

Start: CC1=CNO[C@@](C)(Br)[C@@H]1O

| product | barrier (kcal/mol) |
|---|---|
| CC(=O)[C@H](O)[C@@](C)(Br)C=N | 44.2 ± 2.1 |
| CC1=CC(C)(Br)ON=C1.O | 58.0 ± 0.7 |
| C[C@@]12CNO[C@@](C)(Br)[C@@H]1O2 | 71.8 ± 0.7 |

Start: C/C([O-])=C/C(=O)Cc1cccs1

| product | barrier (kcal/mol) |
|---|---|
| CC(=O)[C@@H]1C(=O)C[C-]2SC=C[C@H]21 | 51.9 ± 0.9 |
| CC(=O)C/C([O-])=C/c1cccs1 | 64.6 ± 0.8 |
| CC(=O)[C@@H]1C(=O)CC2=C[CH-][C@@H]1S2 | 67.9 ± 0.8 |
| C=C([O-])CC(=O)Cc1cccs1 | 70.7 ± 0.8 |

Start: CCC(CNC=O)[SiH](C)C

| product | barrier (kcal/mol) |
|---|---|
| CCC1CNCO[Si]1(C)C | 44.8 ± 0.7 |
| CCC(C/N=C/O)[SiH](C)C | 49.4 ± 0.7 |
| C=C(CC)[SiH](C)C.N=CO | 59.4 ± 0.7 |
| CCC(CN)[SiH](C)C.[C-]#[O+] | 86.8 ± 0.7 |
| CCC(C)[SiH](C)C.N=C=O | 94.1 ± 0.8 |
| C=NC=O.CCC[SiH](C)C | 95.4 ± 0.7 |